Lowest calculated barriers found (gas phase, electronic energies; reactants and products apart; ±0.4 kcal/mol)

C#CC[SiH2]Cl.F
  C#CC[SiH2]F.Cl   barrier 28.7 kcal/mol, energy change -8.5 kcal/mol
  C#CC[SiH](F)Cl.[H][H]   barrier 33.6 kcal/mol, energy change -30.1 kcal/mol
  C#CC.F[SiH2]Cl   barrier 42.2 kcal/mol, energy change -32.9 kcal/mol
  C=C(F)C[SiH2]Cl   barrier 48.0 kcal/mol, energy change -26.3 kcal/mol
  F/C=C/C[SiH2]Cl   barrier 53.4 kcal/mol, energy change -22.4 kcal/mol